Lowest calculated barriers found (gas phase, electronic energies; reactants and products apart; closed-shell steps only)

# CC(C)=C/C(P)=C(/C)O

| product | barrier (kcal/mol) | reaction energy (kcal/mol) | kind |
|---|---|---|---|
| CC(=O)/C(P)=C\C(C)C | 31.9 ± 0.6 | -1.0 ± 0.6 | [1,5] hydrogen shift |
| C=C(C)/C=C(/P)C(C)O | 51.6 ± 0.6 | +13.7 ± 0.6 | [1,5] hydrogen shift |
| CC(C)/C=C1\PC1(C)O | 54.9 ± 2.1 | +18.3 ± 0.6 |  |
| CC(=O)/C(P)=C/C(C)C | 55.0 ± 0.6 | -3.4 ± 0.6 | [1,5] hydrogen shift |
| CC1(C)C=C(P)C1(C)O | 56.9 ± 0.6 | +15.1 ± 0.7 | ring closure (ring of 4) |
| CC(C)=CC(=P)C(C)O | 63.1 ± 0.6 | +8.1 ± 0.6 | [1,3] hydrogen shift |
| C=C=C(P)C=C(C)C.O | 87.3 ± 0.6 | +34.4 ± 0.6 | loss of water |

---

# OB(O)OCc1ccco1

| product | barrier (kcal/mol) | reaction energy (kcal/mol) | kind |
|---|---|---|---|
| OB1OCC2(CC=CO2)O1 | 57.5 ± 0.7 | +1.1 ± 0.7 |  |
| OB1OC[C@H]2OC=C[C@@H]2O1 | 72.1 ± 0.7 | +15.6 ± 0.7 |  |
| O=Cc1ccco1.OBO | 72.5 ± 0.7 | +44.2 ± 0.7 |  |
| C=C1OC=CC1OB(O)O | 76.4 ± 0.8 | +16.0 ± 0.7 | [1,3] shift of a group |
| C=C=CC(=O)COB(O)O | 88.3 ± 0.7 | +25.8 ± 0.7 |  |
| O=CC=C=CCOB(O)O | 91.0 ± 0.7 | +29.2 ± 0.7 |  |

---

# CC/C(COC)=N/O

| product | barrier (kcal/mol) | reaction energy (kcal/mol) | kind |
|---|---|---|---|
| C=C(CC)N=O.CO | 50.7 ± 0.6 | +28.8 ± 0.6 | loss of methanol |
| CC/C(COC)=[NH+]/[O-] | 55.6 ± 0.6 | +10.2 ± 0.6 | [1,2] hydrogen shift |
| C=C(CC)NO.C=O | 67.6 ± 0.7 | +22.9 ± 0.6 | loss of formaldehyde |
| CCC(COC)N=O | 81.4 ± 0.6 | +17.5 ± 0.6 | [1,3] hydrogen shift |

---

# C/C=C(/O)NC.CNC1N=N1

| product | barrier (kcal/mol) | reaction energy (kcal/mol) | kind |
|---|---|---|---|
| CN[C@H](C)[C@](O)(NC)N1C=N1 | 52.7 ± 2.1 | +1.9 ± 0.8 |  |

---

# C=N[C@]12CC(=N)[C@H]1[C@H](C)C2

| product | barrier (kcal/mol) | reaction energy (kcal/mol) | kind |
|---|---|---|---|
| C=[N+]=C1CC([NH-])=CC(C)C1 | 25.9 ± 2.1 | +16.7 ± 2.1 | ring opening |
| C=[N+]=C1C[C@@H](C)[C@@H]1C(=C)[NH-] | 45.1 ± 2.1 | +41.4 ± 2.1 | ring opening |
| C=CCC1(N=C)C=C(N)C1 | 73.5 ± 0.7 | +2.0 ± 0.7 |  |
| C=N[C@@]1(C)C[C@@H](C)[C@@H]1C#N | 82.6 ± 0.8 | -25.3 ± 0.7 |  |

---

# C[C@H](N)[C@@H]1NSN[C@@H]1F

| product | barrier (kcal/mol) | reaction energy (kcal/mol) | kind |
|---|---|---|---|
| C[C@H](N)[C@H]1C=NSN1.F | 37.8 ± 0.6 | +5.7 ± 0.6 | loss of hydrogen fluoride |
| C[C@H]([NH3+])[C-]1NSN[C@@H]1F | 63.1 ± 0.7 | +58.3 ± 0.6 | [1,3] hydrogen shift |
| CC(N)CNS/N=C\F | 102.3 ± 0.7 | +7.8 ± 0.7 |  |